Addition, calculated barrier and reaction energy (gas phase, no zero-point energy; relative to the pair in contact; machine-learned potential, ±0.9 kcal/mol)

(barrier, reaction energy; kcal/mol)
C=CC1=CC(=O)NC1=O.C=[N+]([O-])[O-]>>C=[N+]([O-])OC/C=C1/C=C([O-])NC1=O  14  +2
C=CC1=CC(=O)NC1=O.C=[N+]([O-])[O-]>>C=CC1(C[N+](=O)[O-])C=C([O-])NC1=O  9  -9
O.S=[C-]/N=C/Cl>>O/C([S-])=N\CCl  14  -29
C=CC1=CC(=O)NC1=O.C=[N+]([O-])[O-]>>C=[N+]([O-])OC/C=C1\C=C([O-])NC1=O  11  +2